Computed reactions and their energies (gas phase, electronic energies; reactants and products apart; closed-shell steps only; ±0.8 kcal/mol)

N[C@]1(CO)CCCC[Si@@H]1S

| product | reaction energy (kcal/mol) | kind |
|---|---|---|
| NC(CO)CCCC[SiH]=S | +20.7 |  |
| CCCC/[Si](S)=C(/N)CO | +35.8 |  |
| C=O.N[C@@H]1CCCC[Si@@H]1S | +21.1 | loss of formaldehyde |

C=C(C)N(C(=N)C[SiH3])C(C)O

| product | reaction energy (kcal/mol) | kind |
|---|---|---|
| CC(C)=NC(=N)C[SiH3].CC=O | +9.0 | loss of acetaldehyde |
| C=C(C)NC(=N)C[SiH3].CC=O | +11.1 | loss of acetaldehyde |
| C=C(C)NC(C)O.N=C=C[SiH3] | +26.8 |  |
| [CH-]=C(C)[NH+](C(=N)C[SiH3])C(C)O | +77.2 | [1,3] hydrogen shift |
| C.C=C(C)N(C=O)C(=N)C[SiH3] | +3.1 | loss of methane |

C=C(O)/C=C\O.O=C1CPC1

| product | reaction energy (kcal/mol) | kind |
|---|---|---|
| O=C(/C=C\O)CC1(O)CPC1 | -28.5 | addition |
| C=C(O)C(C=O)C1(O)CPC1 | -13.1 | addition |
| OC1=CC(O)OC2(CPC2)C1 | -21.7 | [4+2] cycloaddition |

C=N/C(CC)=N/C

| product | reaction energy (kcal/mol) | kind |
|---|---|---|
| C=C.CN=C=NC | +23.7 | loss of ethylene |
| C=NC1(NC)CC1 | +16.0 |  |